[1,3] shift of a group: 6 computed examples (electronic energies, gas phase; closed-shell steps only)

barrier, reaction energy in kcal/mol
- CP(S)OC=S → CP(S)SC=O: 28.3 ± 0.5, -3.2 ± 0.4
- C[C@@H](OC[C@@H](C)Br)ON=S → C[C@@H](Br)CO[C@H](C)SN=O: 36.6 ± 0.7, -5.4 ± 0.7
- CCOC(C)=C=CBr → C#CC(C)(Br)OCC: 39.4 ± 0.6, 2.9 ± 0.6
- CO/C(O)=C\CBr → CC(CBr)C(=O)O: 56.1 ± 2.1, -37.3 ± 0.5
- C=C=C=C(OC)C(C)C(C)=N → C=C=C(C)C(=O)C(C)C(C)=N: 63.9 ± 0.8, -31.8 ± 0.8
- OC1C=NCC=N1 → OC1CN=CC=N1: 68.8 ± 0.6, 0.7 ± 0.5